C[Si](C)(C)C=N with 8 partners: lowest computed barriers found (gas phase, no zero-point energy; reactants and products apart; closed-shell steps only; from a machine-learned potential, ±0.6 kcal/mol)

| partner | products | barrier (kcal/mol) | reaction energy (kcal/mol) |
|---|---|---|---|
| hydrogen sulfide | C[Si](C)(C)C(N)S | 18.6 | -20.4 |
| formic acid | C[Si](C)(C)C(N)OC=O | 3.0 | -17.5 |
| water | C.C[Si](C)(O)C=N | 43.3 | -27.5 |
| ammonia | C[Si](C)(C)C(N)N | 43.9 | -13.4 |
| cyclopentadiene | C[Si](C)(C=N)CC1C=CCC1 | 57.3 | -15.6 |
| aniline | C[Si](C)(C)[C@H](N)[C@@H]1C=CC=CC1=N | 32.2 | 6.1 |
| 1,3-butadiene | C[Si](C)(C)C1CC=CCN1 | 25.3 | -33.4 |
| silane | C[Si](C)(C)/C=N\[SiH3].[H][H] | 41.6 | 0.5 |